[R]COC(C)=N ([1,3] shift of a group): calculated barriers against R (gas phase, no zero-point energy; closed-shell steps only; lowest routes found; from a machine-learned potential)

R = chloro: CC(=N)OCCl → CC(=O)NCCl

barrier, reaction energy (kcal/mol)
amino: 42.2 ± 0.4, -12.4 ± 0.4
methoxy: 48.1 ± 0.5, -15.7 ± 0.5
silyl: 52.5 ± 0.4, -18.2 ± 0.4
hydroxy: 53.3 ± 0.4, -12.6 ± 0.4
mercapto: 53.8 ± 0.4, -15.7 ± 0.4
formyl: 54.7 ± 0.5, -18.1 ± 0.5
isopropyl: 56.6 ± 0.6, -15.7 ± 0.6
methyl: 56.9 ± 0.4, -15.2 ± 0.4
tert-butyl: 57.2 ± 0.6, -15.7 ± 0.6
chloromethyl: 57.3 ± 0.5, -17.3 ± 0.5
H: 57.8 ± 0.3, -16.1 ± 0.3
carboxymethyl: 58.2 ± 0.7, -18.2 ± 0.6
trifluoromethoxy: 58.9 ± 0.7, -16.9 ± 0.7
trifluoromethyl: 59.2 ± 0.6, -17.3 ± 0.6
chloro: 60.3 ± 0.4, -17.1 ± 0.4
bromo: 60.5 ± 0.4, -17.6 ± 0.4
fluoro: 60.8 ± 0.4, -15.7 ± 0.4